Isomers by computed energy, kJ/mol (gas phase, electronic energies; best shapes found; ±3 kJ/mol)

C=C(CC)C(=O)/C=C(/C)NC < C=C(/C=C(/O)C(=C)CC)NC < C=C(CC)C(O)=C=C(C)NC < CCC(CC)=C(O)C#CNC
0, 103, 140, 169